Lowest calculated barriers found (electronic energies, gas phase; reactants and products apart; closed-shell steps only)

product, reaction energy, barrier (kJ/mol)

**C=C=C1SCNP1C**
C=C=C(S)P(C)N=C	+84 ± 2	196 ± 2
C=PNCSC#CC	+100 ± 2	215 ± 2
C=CC(=S)P(C)N=C	+33 ± 2	259 ± 2
C#C/C(=P/C)SCN	+119 ± 2	272 ± 2
C=C=CSC/N=P/C	+124 ± 2	338 ± 2

**CC1=CCO[C@@]2(Cl)C[C@@]12C**
C=C1OCC=C(C)C1(C)Cl	-34 ± 3	154 ± 9
CC1=C(C)[C@]2(Cl)C[C@H]1CO2	-61 ± 3	186 ± 3  ([1,3] shift of a group)
C=C1C(C)=CCOC1(C)Cl	-66 ± 3	251 ± 9
CC1=C(C)CC(Cl)OC=C1	-50 ± 3	261 ± 3
C=C[C@]1(C)C[C@]1(C)C(=O)Cl	-40 ± 3	287 ± 9

**BrCCC1=NC1.O=NCC1CC1**
C=C(CCC(=N)CCBr)CN=O	-228 ± 4	275 ± 9

**CSC1(O)CCOP1**
CS.O=C1CCOP1	+51 ± 2	204 ± 2  (loss of methanethiol)
CSC(=O)CCOP	0 ± 2	213 ± 2
C=C.CSC(=O)PO	+56 ± 2	225 ± 2  (loss of ethylene)
CSC1=POCC1.O	+22 ± 2	236 ± 2  (loss of water)
CS.OC1=POCC1	+80 ± 2	256 ± 2  (loss of methanethiol)
CSC1=CCOP1.O	+42 ± 2	273 ± 2  (loss of water)
C=CC(O)(PO)SC	+42 ± 2	335 ± 2

**CC(=N)CPN**
C=C(C)N.N=P	+149 ± 2	161 ± 2
C=C(C)NPN	-16 ± 2	175 ± 2  ([1,3] shift of a group)
CC1CP(N)N1	-36 ± 2	245 ± 2
CC1(N)CP1N	+16 ± 2	259 ± 2
C=C(N)CPN	+16 ± 2	284 ± 2  ([1,3] hydrogen shift)
C=PN.CC#N.[H][H]	+155 ± 2	288 ± 2

**C/C=C(/ON)C(O)(Cl)ON**
C/C=C(/ON)C(=O)ON.Cl	-18 ± 3	69 ± 3  (loss of hydrogen chloride)
C/C=C(/ON)C(=O)Cl.NO	+25 ± 3	207 ± 3

**C=C1[C@@H](C)P(C)[C@@H]1F**
C=PC(C)/C(C)=C/F	+25 ± 2	178 ± 2
C/P=C(C)\C(C)=C\F	+4 ± 2	313 ± 9

**CC(=C=C=O)C1(P)CC1**
CC1=C(C=O)PC12CC2	-73 ± 3	290 ± 3
CC#CC=O.PC1=CC1	+215 ± 3	313 ± 3

**N=CNC1=CCCCO1**
C#N.N=C1CCCCO1	+34 ± 3	167 ± 3  (loss of hydrogen cyanide)
N/C=N/C1=CCCCO1	-12 ± 3	185 ± 3  ([1,3] hydrogen shift)
C=C.C=CC(=O)NC=N	+88 ± 3	202 ± 3  (retro-[4+2] cycloaddition)
N=C[N-]C1=CCCC[OH+]1	+228 ± 3	243 ± 3  ([1,3] hydrogen shift)
N=C/N=C1\CCCCO1	+6 ± 3	327 ± 3

**C=C(F)SC#CCC**
CC=C=[C-]/[S+]=C(\C)F	+157 ± 2	204 ± 2  ([1,6] hydrogen shift)
C=C(F)C1=C(CC)S1	+15 ± 3	230 ± 9
CCC1=[C-][S+]=C(F)C1	+101 ± 2	265 ± 2  (ring closure (ring of 5))
C#CF.CCC=C=S	+170 ± 2	293 ± 2
C=CF.CC=C=C=S	+74 ± 2	295 ± 2
C=C=[S+]/[C-]=C(\F)CC	+188 ± 2	304 ± 2  ([1,4] shift of a group)
C#CSC#CCC.F	+116 ± 2	316 ± 2  (loss of hydrogen fluoride)

**CON1CPCC1N**
CO.NC1CPC=N1	-80 ± 2	240 ± 2  (loss of methanol)
CONCPCC=N	+71 ± 2	336 ± 2

**C/C=C(\O)CCC(C)C**
C=C(C)C.C=C(O)CC	+91 ± 2	255 ± 2
CC=C=O.CCC(C)C	+80 ± 2	380 ± 2